Easiest reactions found, calculated (electronic energies, gas phase; relative to separate molecules; products apart, ions in contact; machine-learned potential)

reaction, barrier, reaction energy (kJ/mol)
C[C@H]1/C(=C(/O)Cl)[C@H]1N>>C[C@H]1C(=C=O)[C@H]1N.Cl  159 ± 2  +28 ± 2
C[C@H]1/C(=C(/O)Cl)[C@H]1N>>C[C@@H]1[C@H](N)[C@@H]1C(=O)Cl  222 ± 3  -132 ± 2
C#CO[C@H](CCl)[C@@H](F)N=C>>C=C=O.C=NC(F)/C=C\Cl  158 ± 3  -67 ± 3
C#CO[C@H](CCl)[C@@H](F)N=C>>C=C=O.C=N/C(F)=C/CCl  170 ± 3  -84 ± 3
C#CO[C@H](CCl)[C@@H](F)N=C>>C#CO/C=C\Cl.C/N=C\F  275 ± 3  +100 ± 3
C#CO[C@H](CCl)[C@@H](F)N=C>>C#CO.C=NC(F)/C=C\Cl  284 ± 3  +74 ± 3
C#CO[C@H](CCl)[C@@H](F)N=C>>F/C=C1/CN=CC(CCl)O1  294 ± 3  -155 ± 3
C#CO[C@H](CCl)[C@@H](F)N=C>>C#COC(=C)C(F)N=C.Cl  296 ± 3  +74 ± 3
C=CCO/C=C\c1cccs1>>C=CCC(C=O)c1cccs1  121 ± 3  -57 ± 3
C=CCO/C=C\c1cccs1>>C=C1COCC=C2SC=CC12  274 ± 9  +19 ± 3
C=CCO/C=C\c1cccs1>>C1=COCC(c2cccs2)C1  279 ± 3  -86 ± 3
CCOC1=CC1CC>>CC/C=C\[C]OCC  126 ± 1  +24 ± 1
CCOC1=CC1CC>>C=C.CCC1CC1=O  199 ± 1  -11 ± 1
CCOC1=CC1CC>>C=C.CCC1C=C1O  290 ± 1  +82 ± 1
C=C1CC(C)(C)C1SN>>CC1(C)C=C(CSN)C1  159 ± 3  +14 ± 3
C=C1CC(C)(C)C1SN>>C=C1[CH-][S+](N)C(C)(C)C1  188 ± 3  +63 ± 3
C=C1CC(C)(C)C1SN>>C=C(C)C/C(C)=C/SN  225 ± 3  -21 ± 3
C=C1CC(C)(C)C1SN>>CC(C)=C/C(C)=C/SN  311 ± 3  -31 ± 3
C/C=C\C(=O)F.OCC(Cl)Br>>C[C@H](CC(=O)F)OC[C@H](Cl)Br  194 ± 3  -56 ± 3
C/C=C\C(=O)F.OCC(Cl)Br>>CC[C@H](OC[C@@H](Cl)Br)C(=O)F  254 ± 3  -46 ± 3
C/C=C\C(=O)F.OCC(Cl)Br>>CC[C@H](OC[C@H](Cl)Br)C(=O)F  258 ± 3  -50 ± 3
C/C=C\C(=O)F.OCC(Cl)Br>>C[C@H](/C=C(\O)F)[C@@H](O)[C@@H](Cl)Br  268 ± 3  -4 ± 3
C1P[C@H]2N[C@@H]12.NC1=CCC1P>>C1P[C@H]2N[C@@H]12.N=C1CCC1P  166 ± 3  -17 ± 3
C1P[C@H]2N[C@@H]12.NC1=CCC1P>>N[C@H]1[C@@H](P)C[C@@H]1P1C[C@@H]2N[C@@H]21  174 ± 3  -113 ± 3
C1P[C@H]2N[C@@H]12.NC1=CCC1P>>N[C@@H]1[C@@H](P2C[C@@H]3N[C@@H]32)C[C@H]1P  190 ± 4  -114 ± 3
CC1(N)C=CN1.CCNSO>>C=C/[NH+]=C(\C)N.CCNS[O-]  184 ± 3  +38 ± 3
C/C=C/C(CBr)=C(/N)CC>>C/C=C(N)/C(=C\CC)CBr  165 ± 3  +21 ± 3
C/C=C/C(CBr)=C(/N)CC>>CC/C=C(/CBr)C1(N)CC1  257 ± 3  +72 ± 3
C/C=C/C(CBr)=C(/N)CC>>CC/C=C(\CBr)C(=N)CC  406 ± 3  +6 ± 3
C/C=C/C(CBr)=C(/N)CC>>CC1CCC(N)=C(CBr)C1  424 ± 3  -72 ± 3
C=CC(C#CC)O/C=C/C(C)=O>>C=CC=C=C(C)C(C=O)C(C)=O  119 ± 2  -69 ± 2
C=CC(C#CC)O/C=C/C(C)=O>>C=CC1(O/C=C/C(C)=O)C=C1C  293 ± 2  +42 ± 2
C[C@H]1C[C@H](S)O1>>CC(O)CC=S  145 ± 2  -33 ± 2
C[C@H]1C[C@H](S)O1>>C=CS.CC=O  237 ± 2  +34 ± 2
C[C@H]1C[C@H](S)O1>>C=CC.O=CS  243 ± 2  +14 ± 2
C[C@H]1C[C@H](S)O1>>CC1C=CO1.S  263 ± 2  +114 ± 2
C[C@H]1C[C@H](S)O1>>C=CCC(O)S  267 ± 2  -27 ± 2
C[C@H]1C[C@H](S)O1>>CC(C)OC=S  300 ± 2  -63 ± 2
CCNC(S)C(N)(N)N1CC1>>CC[NH2+]C([S-])C(N)(N)N1CC1  116 ± 3  +45 ± 3
CCNC(S)C(N)(N)N1CC1>>CC/N=C/C(N)(N)N1CC1.S  183 ± 3  +68 ± 3
CCNC(S)C(N)(N)N1CC1>>CCN=C(N)N.CCNC=S  318 ± 9  -93 ± 3
CCNC(S)C(N)(N)N1CC1>>C=C.NC(S)C(N)(N)N1CC1  331 ± 3  +95 ± 3